Loss of methanethiol: 7 computed examples (gas phase, no zero-point energy; closed-shell steps only; ±2 kJ/mol)

barrier in kJ/mol
CC#C/C(CSC)=C(/C)P | C=C(C#CC)C(C)=P.CS | 253
CCC(N)(SC)SC | CCC(=N)SC.CS | 185
CS[C@@]1(N)C[C@@H]1C | CC1C=C1N.CS | 297
CCC(N)(SC)SC | C/C=C(/N)SC.CS | 212
CC(NCN)C(=O)CS | CC1NCNC1=O.CS | 294
CCC(N)(SC)SC | C/C=C(\N)SC.CS | 199
CS[C@@]1(N)C[C@@H]1C | CC1CC1=N.CS | 269